Computed activation energies (gas phase, no zero-point energy; relative to separate molecules; closed-shell steps only)

O=C1CC(C=S)C1
* C=C1CC=CSO1, activation energy 39 ± 2 kcal/mol
* C=C=O.C=CC=S, activation energy 45 ± 1 kcal/mol
* O=C1C[C@H]2S[C@H]2C1, activation energy 48 ± 1 kcal/mol
* C=C(O)CC=C=S, activation energy 61 ± 2 kcal/mol
* O=C1CC(=CS)C1, activation energy 62 ± 1 kcal/mol
* OC1=CC(C=S)C1, activation energy 82 ± 1 kcal/mol
* CC(C=S)C=C=O, activation energy 83 ± 1 kcal/mol

C=C1PCC(C)C1=C=N
* CC1=C(C#N)C(C)CP1, activation energy 36 ± 1 kcal/mol
* CC1CPC2=C1C(=N)C2, activation energy 40 ± 1 kcal/mol
* C=C1PC[C@H](C)[C@]12C=N2, activation energy 61 ± 1 kcal/mol
* C=C1PC[C@H](C)[C@@]12C=N2, activation energy 64 ± 1 kcal/mol

C/C=C/S.CB1CCOC1
* CC1C[SH+][B-]2(C)COCC12, activation energy 74 ± 1 kcal/mol

C=NCN(N)S.ClC=C=C1CN1
* N=C1CCN(CN(N)S)/C1=C\Cl, activation energy 43 ± 1 kcal/mol

C/C=C/CC(C)(C)[SiH2]N
* C=C(C)[SiH2]N.C=CCC, activation energy 58 ± 1 kcal/mol
* CC1CCC(C)(C)[SiH2]N1, activation energy 65 ± 1 kcal/mol
* CC[C@H]1CC(C)(C)[Si@@H]1N, activation energy 65 ± 1 kcal/mol
* C/C=C/CC(C)C.N=[SiH2], activation energy 86 ± 1 kcal/mol

C=C=C=C(C)S.CNCSNO
* C=C=CC(C)=[SH+].CNCS[N-]O, activation energy 39 ± 2 kcal/mol